Calculated reactions (gas phase, no zero-point energy; relative to separate molecules; products apart, ions in contact; closed-shell steps only)

reactant: C[C@H]([SiH3])[N:1]1C[C@@H](C)[NH:3][S:2]1
product: C[C@H]([SiH3])[NH:1]C[C@@H](C)[N:3]=[S:2]
bonds: broken N1–S2, N3–H4; formed N1–H4
barrier: 2.25 ± 0.03 eV
reaction energy: 0.86 ± 0.09 eV

reactant: C[C@H]([SiH3])N1S[NH:3][C@H:1](C)[CH2:2]1
product: CC([SiH3])N(S/[N:3]=[CH:1]/C)[CH3:2]
bonds: broken C1–C2, N3–H4; formed C2–H4
barrier: 4.19 ± 0.03 eV
reaction energy: 0.28 ± 0.03 eV

reactant: C1=C([OH:1])SSC1.CC(C(S)=[CH2:2])=[NH:3]
product: C/C(=C(\S)[CH2:2][O:1]C1=CCSS1)[NH2:3]
bonds: broken O1–H4; formed O1–C2, H4–N3
barrier: 0.44 ± 0.04 eV
reaction energy: -0.49 ± 0.04 eV

reactant: C=C(S)[C:3](C)=[NH:4].O[C:1]1=C[CH2:2]SS1
product: C=C(S)[C@:3](C)([C@:1]1(O)C=[CH:2]SS1)[NH2:4]
bonds: broken C2–H5; formed C1–C3, H5–N4
barrier: 1.24 ± 0.04 eV
reaction energy: -0.72 ± 0.04 eV

reactant: CC(C(S)=[CH2:2])=[NH:3].OC1=C[CH2:1]SS1
product: C/C(=C(\S)[CH2:2][CH:1]1C=C(O)SS1)[NH2:3]
bonds: broken C1–H4; formed C1–C2, H4–N3
barrier: 1.59 ± 0.04 eV
reaction energy: -0.95 ± 0.04 eV

reactant: NPC(/N=C\C=[CH2:1])=[O:2]
product: NPC1=NC=C[CH2:1][O:2]1
bonds: formed C1–O2
barrier: 1.08 ± 0.02 eV
reaction energy: -0.05 ± 0.02 eV

reactant: N[PH:3]C(=O)/N=C\[CH:2]=[CH2:1]
product: N[P:3]1C(=O)N=C[CH:2]1[CH3:1]
bonds: broken P3–H4; formed C1–H4, C2–P3
barrier: 1.43 ± 0.03 eV
reaction energy: -0.93 ± 0.02 eV

reactant: C=[CH:1]/C=N\C(PN)=[O:2]
product: C=[C:1]=C/N=C(/PN)[OH:2]
bonds: broken C1–H3; formed O2–H3
barrier: 1.85 ± 0.02 eV
reaction energy: 0.97 ± 0.03 eV

reactant: C=C/C=N\C(=[O:1])[PH:2]N
product: C=C/C=N\C([OH:1])=[P:2]/N
bonds: broken P2–H3; formed O1–H3
barrier: 2.13 ± 0.03 eV
reaction energy: 0.53 ± 0.03 eV

reactant: C/C(=[CH:1]\OC#CNO)[NH:2]N
product: C/C([CH2:1]OC#CNO)=[N:2]\N
bonds: broken N2–H3; formed C1–H3
barrier: 2.30 ± 0.03 eV
reaction energy: -0.50 ± 0.03 eV

reactant: CC(C)[S:1][C:2]1(CN)CC[S:3]1
product: CC(C)[S+:1]1[C-:2](CN)CC[S:3]1
bonds: broken C2–S3; formed S1–S3
barrier: 1.93 ± 0.09 eV
reaction energy: 1.15 ± 0.03 eV

reactant: CC(C)S[C:1]1(CN)[CH2:2][CH2:3][S:4]1
product: CC(C)S[C:1](CN)=[CH2:2].[CH2:3]=[S:4]
bonds: broken C1–S4, C2–C3
barrier: 2.02 ± 0.09 eV
reaction energy: 1.36 ± 0.03 eV

reactant: CC(C)S[C:1]1(CN)[CH2:2][CH2:3][S:4]1
product: CC(C)S[C:1](CN)=[S:4].[CH2:2]=[CH2:3]
bonds: broken C1–C2, C3–S4
barrier: 2.85 ± 0.03 eV
reaction energy: 0.73 ± 0.03 eV

reactant: C/C(O)=C1/NO[C:1]1([NH2:2])[Cl:3]
product: C/C(O)=C1/NO[C:1]1=[NH:2].[ClH:3]
bonds: broken C1–Cl3, N2–H4; formed Cl3–H4
barrier: 0.83 ± 0.03 eV
reaction energy: 0.29 ± 0.03 eV

reactant: C/[C:1](O)=C1/[NH:2][O:3][C:4]1(N)[Cl:5]
product: C[C:1](O)(C(=[NH:2])[C:4](N)=[O:3])[Cl:5]
bonds: broken N2–O3, C4–Cl5; formed C1–Cl5
barrier: 1.14 ± 0.03 eV
reaction energy: -3.11 ± 0.03 eV

reactant: C/C(=C1/N[O:2][C:3]1(N)Cl)[OH:1]
product: CC(/C(N[OH:2])=[C:3](\N)Cl)=[O:1]
bonds: broken O1–H4, O2–C3; formed O2–H4
barrier: 1.68 ± 0.09 eV
reaction energy: -0.92 ± 0.03 eV

reactant: C=C1[C@H]2CC[C@@:1]([NH2:2])([Cl:3])N12
product: C=C1C2CC[C:1](=[NH:2])N12.[ClH:3]
bonds: broken C1–Cl3, N2–H4; formed Cl3–H4
barrier: 0.92 ± 0.03 eV
reaction energy: 0.66 ± 0.03 eV

reactant: C=C1[C@H]2CC[C@@:1]([NH2:2])([Cl:3])[N:4]12
product: C=C1C2CC[C:1](=[NH:2])[NH+:4]12.[Cl-:3]
bonds: broken C1–Cl3, N2–H5; formed N4–H5
barrier: 2.58 ± 0.03 eV
reaction energy: 1.58 ± 0.03 eV

reactant: C=C1[C@H]2CC[C@:1](Cl)([NH2:2])[N:3]12
product: C=C1C(CC[C:1](Cl)=[NH:2])[NH:3]1
bonds: broken C1–N3, N2–H4; formed N3–H4
barrier: 2.62 ± 0.03 eV
reaction energy: 0.51 ± 0.03 eV

reactant: N[C@@:3]1(Cl)[CH2:2]C[C@@H]2C(=[CH2:1])[N:4]21
product: N/[C:3](Cl)=[CH:2]\CC1C([CH3:1])=[N:4]1
bonds: broken C2–H5, C3–N4; formed C1–H5
barrier: 2.69 ± 0.03 eV
reaction energy: 0.39 ± 0.03 eV

reactant: COCC1C(C#[N:2])=C1[CH3:1]
product: COCC1C(=C=[NH:2])C1=[CH2:1]
bonds: broken C1–H3; formed N2–H3
barrier: 3.03 ± 0.03 eV
reaction energy: 1.00 ± 0.03 eV

reactant: COC[CH:1]1C(C#N)=[C:2]1[CH3:3]
product: COC[CH2:1]C(C#N)=[C:2]=[CH2:3]
bonds: broken C1–C2, C3–H4; formed C1–H4
barrier: 3.53 ± 0.03 eV
reaction energy: -0.62 ± 0.03 eV

reactant: CO[CH2:1][CH:2]1C(C#N)=C1[CH3:3]
product: CO[CH3:1].N#CC1=[CH:2]C1=[CH2:3]
bonds: broken C1–C2, C3–H4; formed C1–H4
barrier: 4.25 ± 0.03 eV
reaction energy: 1.61 ± 0.03 eV